Isomers, calculated energies in kcal/mol (gas phase, electronic energies; best shapes found; machine-learned potential, ±0.7 kcal/mol)

| isomer | energy |
|---|---|
| CC(N)(CC(=N)N)SCO | 0.0 |
| CC(N)(CC(N)N)SC=O | 1.2 |
| C[C@]1(N)C[C@@H](N)NOCS1 | 40.6 |
| CC(N)(CC=N)SCON | 52.5 |
| CC(N)(/C=C/N)SCON | 57.9 |

---

| isomer | energy |
|---|---|
| CC1=C(Br)CC(=S)O1 | 0.0 |
| CC(=O)/C(Br)=C\C=S | 11.4 |
| CC(=O)C(Br)C=C=S | 13.5 |
| C=C=C(Br)CC(=O)S | 23.0 |
| CC(=O)C1(Br)CC1=S | 28.0 |
| C=C1O[C@]2(S)C[C@]12Br | 47.5 |

---

| isomer | energy |
|---|---|
| C=C(/C=N/C)C/N=C/OC | 0.0 |
| C=C(/C=N\C)/C=N/COC | 14.7 |
| C=NC1C(=C)CN1COC | 28.2 |

---

| isomer | energy |
|---|---|
| CCC1=CC[C@H](C)[C@H](Br)C1 | 0.0 |
| CC[C@@H]1CC(Br)=CC[C@@H]1C | 3.7 |
| C=C1[C@H](CC)C[C@@H](Br)[C@@H]1C | 6.5 |
| C=C[C@H](CC)C[C@@H](Br)C=C | 26.9 |
| C=CC(CC)CC/C=C\Br | 28.9 |
| C=C[C@H](Br)C[C@H]1CC[C@H]1C | 29.9 |